Isomers by computed energy, kcal/mol (electronic energies, gas phase; best shapes found; machine-learned potential, ±0.4 kcal/mol)

| isomer | energy |
|---|---|
| O=CC1=COC(C(=O)O)C1 | 0.0 |
| O=CC(C=O)/C=C\C(=O)O | 6.3 |
| O=CC(C=O)=CC=C(O)O | 16.6 |
| O=C/C=C/C=C(/O)OC=O | 16.7 |
| O=C/C=C\C=C(\O)OC=O | 19.3 |
| O=C[C@H]1[C@H]2OC(O)=C[C@@H]1O2 | 41.0 |